Computed reactions and their energies (gas phase, electronic energies; relative to separate molecules; products apart, ions in contact; closed-shell steps only; from a machine-learned potential, ±2 kJ/mol)

{"reactant": "NC(S)C(Br)=C=O", "reactions_kj_mol": [{"product": "NC(=O)/C(Br)=C/S", "reaction_energy": -133, "type": "[1,3] shift of a group"}, {"product": "[NH3+]C([S-])C(Br)=C=O", "reaction_energy": 92, "type": "[1,3] hydrogen shift"}, {"product": "N=CC(Br)=C=O.S", "reaction_energy": 50, "type": "loss of hydrogen sulfide"}, {"product": "N[C@@H]1SC(=O)[C@@H]1Br", "reaction_energy": -97}, {"product": "N=CS.O=C=CBr", "reaction_energy": 77}, {"product": "O=C1N[C@@H](S)[C@@H]1Br", "reaction_energy": -77}]}

{"reactant": "CNCCCNC(C)O", "reactions_kj_mol": [{"product": "CC=O.CNCCCN", "reaction_energy": 48, "type": "loss of acetaldehyde"}, {"product": "C/C=N/CCCNC.O", "reaction_energy": 37, "type": "loss of water"}, {"product": "[CH2-][NH2+]CCCNC(C)O", "reaction_energy": 252, "type": "[1,2] hydrogen shift"}]}

{"reactant": "C=NCC(C)(N)CCl", "reactions_kj_mol": [{"product": "C=NCC1(C)C[NH2+]1.[Cl-]", "reaction_energy": 153, "type": "loss of chloride"}, {"product": "C=NC.CC(=N)CCl", "reaction_energy": 88}, {"product": "C/C(N)=C\\Cl.C=NC", "reaction_energy": 104}, {"product": "C=[NH+][CH2-].CC(=N)CCl", "reaction_energy": 220}, {"product": "C=NCC(C)([NH3+])[CH-]Cl", "reaction_energy": 266, "type": "[1,3] hydrogen shift"}, {"product": "C=NCC(C)=N.CCl", "reaction_energy": 88, "type": "loss of chloromethane"}, {"product": "C.C=NCC(=N)CCl", "reaction_energy": 77, "type": "loss of methane"}]}

{"reactant": "C#CCl.C[C@@H]1N[C@H]1F", "reactions_kj_mol": [{"product": "CC1C(F)[NH+]1/C=[C-]/Cl", "reaction_energy": 94, "type": "addition"}]}

{"reactant": "COC1(C=C=C=S)CC1", "reactions_kj_mol": [{"product": "COC1=CC#CSCC1", "reaction_energy": -30, "type": "[1,5] shift of a group"}, {"product": "C#CC=S.COC1=CC1", "reaction_energy": 236}]}

{"reactant": "C=N[C@@](C)(CC)[C@H](C)Cl", "reactions_kj_mol": [{"product": "C/N=C(\\C)C(C)Cl.C=C", "reaction_energy": 93, "type": "loss of ethylene"}, {"product": "C=CC(C)(CC)N=C.Cl", "reaction_energy": 86, "type": "loss of hydrogen chloride"}, {"product": "C=CCl.CC/C(C)=N\\C", "reaction_energy": 100}, {"product": "C#N.CC[C@@H](C)[C@H](C)Cl", "reaction_energy": 7, "type": "loss of hydrogen cyanide"}, {"product": "C[C@H](Cl)[C@]1(C)CCCN1", "reaction_energy": -63}]}